Calculated start, saddle point and product (electronic energies, gas phase; from a machine-learned potential, ±6 kJ/mol)

CC1(CF)SCC=C1F → C/C(CF)=C(\F)C1CS1 ([1,3] shift of a group)

17
reactant, positions in Å
C 0.92 -1.65 -0.17
C 0.00 -0.43 -0.30
C -1.28 -0.81 -1.04
F -0.96 -1.34 -2.28
S 0.85 0.95 -1.15
C 0.59 2.17 0.20
C -0.08 1.42 1.30
C -0.35 0.16 1.03
F -0.95 -0.68 1.89
H 1.81 -1.38 0.40
H 1.22 -2.00 -1.15
H 0.40 -2.46 0.34
H -1.82 -1.58 -0.48
H -1.90 0.07 -1.19
H -0.02 2.99 -0.17
H 1.56 2.56 0.50
H -0.32 1.89 2.25

17
transition state, 268 kJ/mol above the reactant
C 0.14 -2.17 0.08
C -0.23 -0.72 0.05
C -1.16 -0.30 -1.03
F -0.62 -0.52 -2.29
S 1.88 1.22 -0.96
C 0.54 2.13 -0.14
C 0.38 1.40 1.15
C 0.03 0.08 1.17
F 0.27 -0.59 2.32
H 1.06 -2.33 0.64
H 0.26 -2.54 -0.93
H -0.65 -2.75 0.57
H -2.06 -0.92 -0.96
H -1.47 0.74 -0.96
H -0.34 2.19 -0.78
H 0.89 3.14 0.02
H 0.77 1.84 2.05

17
product, 66 kJ/mol relative to the reactant
C -0.44 -2.30 0.16
C -0.33 -0.80 0.14
C -1.42 -0.06 -0.57
F -1.25 -0.17 -1.96
S 2.54 1.77 -0.02
C 0.83 2.12 -0.47
C 0.97 1.30 0.75
C 0.67 -0.15 0.73
F 1.56 -0.85 1.46
H 0.39 -2.75 0.68
H -0.47 -2.68 -0.86
H -1.37 -2.61 0.64
H -2.38 -0.50 -0.34
H -1.44 0.99 -0.33
H 0.50 1.64 -1.38
H 0.51 3.15 -0.35
H 0.80 1.79 1.70

Bond lengths, start to saddle to product (Å; atoms in order): C2–S5 1.83, 3.04, 3.87; S5–C7 2.66, 2.60, 1.82